Isomers by computed energy, kcal/mol (gas phase, electronic energies; best shapes found; ±0.5 kcal/mol)

C=N/N=C(/C)N < C=NNC(=C)N < C=[NH+][N-]C(C)=N < CC1(N)CN=N1
0.0, 16.5, 17.6, 20.8

---

C=C1CC/C1=C\N < CC1=CC/C1=C\N < CC1=CC/C1=C/N < C=C=CC(=C)CN < C=C=C(C=C)CN < C#CC1(CN)CC1 < C#C[C@H]1C[C@@H]1CN < C=C1[C@H]2C[C@@]12CN < CC1=C2CC12CN
0.0, 1.1, 1.7, 9.9, 12.0, 19.0, 20.4, 31.0, 48.7